Calculated reaction path (gas phase, no zero-point energy; ±0.6 kcal/mol)

C=C/C(N=C(C)C)=N/C → C=C/C(N=C)=N/C(C)C ([1,5] hydrogen shift)

Start (Å)
C 2.2 0.8 2.3
C 1.7 -0.2 1.6
C 1.1 0.1 0.2
N 0.3 -1.0 -0.2
C -0.9 -0.9 -0.2
C -1.7 0.2 0.3
C -1.7 -2.1 -0.7
N 1.4 1.1 -0.5
C 0.8 1.3 -1.8
H 2.3 1.8 1.9
H 2.6 0.6 3.3
H 1.6 -1.2 2.0
H -1.1 1.0 0.8
H -2.5 -0.1 1.0
H -2.3 0.7 -0.5
H -1.1 -2.9 -1.1
H -2.4 -2.5 0.0
H -2.4 -1.8 -1.5
H 0.6 0.4 -2.3
H -0.0 1.9 -1.7
H 1.6 1.8 -2.4

Saddle point (Å), 33 kcal/mol above the start
C 2.8 0.6 2.2
C 1.8 -0.2 1.9
C 1.0 -0.0 0.7
N 0.0 -0.9 0.4
C -0.9 -0.6 -0.5
C -2.0 0.3 -0.1
C -1.4 -1.8 -1.3
N 1.4 0.9 -0.3
C 0.5 1.3 -1.2
H 3.0 1.5 1.6
H 3.4 0.5 3.1
H 1.6 -1.1 2.5
H -1.6 1.2 0.5
H -2.8 -0.2 0.5
H -2.6 0.7 -0.9
H -0.5 -2.4 -1.6
H -2.0 -2.5 -0.6
H -2.0 -1.5 -2.1
H -0.3 0.2 -1.4
H -0.3 1.9 -1.0
H 1.0 1.4 -2.2

Product (Å), 5 kcal/mol from the start
C 2.8 0.6 2.0
C 1.7 -0.1 1.7
C 0.9 -0.0 0.5
N -0.2 -0.8 0.4
C -1.0 -0.7 -0.8
C -2.2 0.1 -0.5
C -1.4 -2.1 -1.2
N 1.3 0.8 -0.5
C 1.0 2.1 -0.4
H 3.1 1.3 1.3
H 3.3 0.5 2.9
H 1.3 -0.9 2.4
H -1.9 1.1 -0.3
H -2.8 -0.3 0.3
H -2.8 0.2 -1.4
H -0.5 -2.8 -1.4
H -1.9 -2.6 -0.4
H -2.0 -2.1 -2.1
H -0.4 -0.3 -1.6
H 0.4 2.5 0.4
H 1.3 2.8 -1.2

Bond lengths, start to saddle to product (Å; atoms in order): C9-H19 1.09, 1.38, 3.00; C5-H19 2.83, 1.34, 1.09


O=C(O)Cc1ccc(C2CC2)s1 → C=C1CC=C(C2CC2)S1.O=C=O (loss of carbon dioxide)

Start (Å)
C -0.7 -1.0 0.0
C 0.6 -1.4 0.2
C 1.5 -0.4 0.6
S 0.7 1.1 0.7
C -0.9 0.4 0.2
C 2.9 -0.5 0.8
C 3.8 -0.3 -0.4
O 5.0 0.0 -0.3
O 3.2 -0.4 -1.6
C -2.1 1.2 0.1
C -3.1 0.9 -0.9
C -3.4 0.7 0.5
H -1.6 -1.6 -0.2
H 0.9 -2.4 0.2
H 3.2 -1.5 1.2
H 3.3 0.2 1.6
H 2.3 -0.6 -1.5
H -1.9 2.3 0.3
H -3.6 1.8 -1.4
H -2.9 0.1 -1.5
H -3.4 -0.3 0.9
H -4.1 1.3 1.0

Saddle point (Å), 43 kcal/mol above the start
C -0.6 -0.8 -0.2
C 0.8 -1.3 0.0
C 1.5 -0.4 0.8
S 0.6 1.1 1.0
C -0.8 0.4 0.2
C 2.9 -0.5 1.0
C 3.6 -0.4 -0.6
O 4.7 0.2 -0.6
O 2.9 -1.0 -1.5
C -2.0 1.3 0.1
C -3.0 1.0 -0.9
C -3.3 0.7 0.5
H -1.3 -1.4 -0.8
H 0.9 -2.4 0.3
H 3.3 -1.5 1.3
H 3.4 0.3 1.5
H 1.5 -1.2 -0.9
H -1.8 2.3 0.3
H -3.5 1.8 -1.4
H -2.9 0.1 -1.6
H -3.3 -0.3 0.9
H -4.0 1.4 1.0

Product (Å), 6 kcal/mol from the start
C -0.4 -1.0 -0.5
C 0.8 -1.8 0.1
C 1.5 -0.8 1.0
S 0.6 0.7 1.2
C -0.6 0.2 -0.0
C 2.7 -1.0 1.5
C 3.2 1.0 -1.0
O 3.8 1.7 -0.3
O 2.6 0.4 -1.8
C -1.7 1.2 -0.3
C -3.0 0.7 -0.9
C -2.9 1.1 0.5
H -1.1 -1.5 -1.2
H 0.5 -2.6 0.6
H 3.2 -2.0 1.4
H 3.2 -0.3 2.2
H 1.4 -2.1 -0.7
H -1.3 2.1 -0.6
H -3.5 1.3 -1.6
H -3.1 -0.4 -1.0
H -3.0 0.4 1.3
H -3.4 2.1 0.8

Changing bonds at start, saddle and product (Å; atoms numbered as listed): C6-C7 1.53, 1.72, 3.34; O9-H17 0.97, 1.57, 2.96; C2-H17 2.52, 1.19, 1.09


[CH2-]/C=C/C(N)C#N → C=C/C=C\N.[C-]#N (dissociation)

Start (Å)
C -0.7 -0.2 -0.1
C 0.2 -0.5 1.0
C 0.7 0.7 1.7
N 1.1 1.6 2.3
C -0.3 0.8 -1.0
C -1.0 1.2 -2.2
H -1.6 -0.7 -0.2
H -0.5 -1.0 1.8
H 0.6 1.3 -0.8
H -1.9 0.8 -2.5
H -0.6 2.1 -2.8
N 1.3 -1.4 0.7
H 1.0 -2.0 -0.0
H 1.6 -2.0 1.5

Saddle point (Å), 9 kcal/mol above the start
C -0.7 -0.2 -0.2
C 0.0 -0.7 0.9
C 0.5 0.6 2.2
N 0.3 1.4 3.0
C -0.2 0.6 -1.3
C -0.9 1.2 -2.3
H -1.8 -0.2 -0.0
H -0.5 -1.3 1.6
H 0.9 0.7 -1.3
H -2.0 1.1 -2.3
H -0.4 1.7 -3.1
N 1.4 -1.1 0.6
H 1.3 -2.0 0.0
H 1.9 -1.3 1.4

Product (Å), -25 kcal/mol from the start
C -1.0 0.2 -0.5
C -0.4 0.0 0.7
C 1.8 -0.2 3.7
N 2.1 -0.3 4.9
C -0.4 0.1 -1.8
C -1.0 0.3 -3.0
H -2.1 0.3 -0.4
H -0.9 0.1 1.6
H 0.7 -0.0 -1.8
H -2.1 0.4 -3.0
H -0.5 0.2 -3.9
N 0.9 -0.1 0.9
H 1.6 -0.1 0.1
H 1.3 -0.2 1.9

Bond lengths, start to saddle to product (Å; atoms in order): C2-C3 1.48, 1.90, 3.74